Computed reactions, easiest found (electronic energies, gas phase; reactants and products apart; closed-shell steps only)

reaction, reaction energy, barrier (kcal/mol)
OCSC1CO1 >> C=O.OCC=S  +5 ± 1  35 ± 1
OCSC1CO1 >> O=CCSCO  -23 ± 1  54 ± 2
OCSC1CO1 >> C=O.SC1CO1  +21 ± 1  55 ± 1
CC1CN=C(C#N)C(=O)C1 >> CC1C=C(O)C(C#N)=NC1  +7 ± 1  73 ± 1
CC1CN=C(C#N)C(=O)C1 >> CC1C=NC(C#N)=C(O)C1  0 ± 1  76 ± 1
CC1CN=C(C#N)C(=O)C1 >> CC1C=NC(=C=N)C(=O)C1  +16 ± 1  101 ± 1
CC1OCC[BH-]2[NH2+]C21 >> CCO[C@H](C)[C@H]1BN1  +22 ± 1  57 ± 1
CC1OCC[BH-]2[NH2+]C21 >> CC1[OH+]CC[BH-]1C=N  +48 ± 1  60 ± 1
CC1OCC[BH-]2[NH2+]C21 >> CC1CB(N)CCO1  -40 ± 1  69 ± 1
CC1OCC[BH-]2[NH2+]C21 >> C=COCC[BH-]1C[NH2+]1  +21 ± 1  111 ± 1
C/C=[BH-]/C#[O+].CN1BN1 >> CC1BC(=O)[NH+]2[BH-]1N2C  -38 ± 1  -3 ± 1